Calculated reaction energies (electronic energies, gas phase; products apart, ions in contact; ±0.6 kcal/mol)

Reactions of N[C@H]1C(=O)C[C@H](O)C(=O)C1=O

| product | reaction energy (kcal/mol) |
|---|---|
| NC(C(=O)CC=O)C(O)=C=O | 29.8 |
| N/C=C(\O)C(=O)C(O)C=C=O | 13.9 |
| N=CC(=O)CC(O)C(O)=C=O | 35.1 |
| N[C@H]1C(=O)C[C@@H]2O[C@]2(O)C1=O | 8.3 |
| O=C1C[C@H](O)[C@@]2(O)N[C@@H]1C2=O | 12.8 |
| N[C@H]1C(=O)C[C@@H]2O[C@@]1(O)C2=O | 12.7 |
| N[C@@H]1C(=O)C(=O)[C@@H](O)C=C1O | 7.4 |
| N[C@@H]1C(=O)C(=O)[C@@H](O)[C@@H]1C=O | 9.4 |

---

Reactions of OCC1(Br)CCPN1

| product | reaction energy (kcal/mol) |
|---|---|
| Br.OCC1=CCPN1 | 23.6 |
| OCC1CCP=[NH+]1.[Br-] | 17.2 |
| NC1(Br)CCPOC1 | -3.4 |

---

Reactions of N=C1CCN=C=N1

| product | reaction energy (kcal/mol) |
|---|---|
| N#CCCN=C=N | -30.0 |
| C=C.N#CN=C=N | 8.9 |
| N#CN1CCC1=N | -17.1 |
| N#CNCC=C=N | -7.2 |

---

Reactions of C=C(CNC)OC(N)O

| product | reaction energy (kcal/mol) |
|---|---|
| CNCC(C)=O.NC=O | -16.9 |
| CNCC(C)=O.N=CO | -6.1 |
| C=C(O)CNC.NC=O | -4.6 |
| C=C(CNC)OC=O.N | -0.8 |
| C=C(CNC)OC=N.O | 10.1 |
| C#CCNC.NC(O)O | 27.7 |

---

Reactions of CC1=NC1OC#N

| product | reaction energy (kcal/mol) |
|---|---|
| CC1(N=C=O)C=N1 | -19.9 |
| CC1=CN1N=C=O | 30.9 |
| CC1=NC1N=C=O | -24.4 |
| C/C(C=O)=N/C#N | -33.0 |
| CC(=N)[C]OC#N | 39.3 |
| C/C(C#N)=N/C=O | -39.9 |
| [C-]#[N+]C(C)OC#N | -9.3 |

---

Reactions of CC(C)(C)NC=N

| product | reaction energy (kcal/mol) |
|---|---|
| CC(C)(C)/N=C/N | 0.3 |
| C=C(C)C.N=CN | 19.3 |
| CC(C)(C)N.[C-]#[NH+] | 30.1 |
| C.CC(C)=NC=N | 19.8 |

---

Reactions of CCP/C(C)=N/C

| product | reaction energy (kcal/mol) |
|---|---|
| CC/P=C(\C)NC | -1.2 |

---

Reactions of CCO[C@]1(N)[C@@H](F)N1C

| product | reaction energy (kcal/mol) |
|---|---|
| CCOC(=N)N(C)CF | -28.3 |
| C=NC(N)(CF)OCC | -12.0 |
| CCO.CN1C(=N)C1F | 25.4 |